Computed activation energies (gas phase, no zero-point energy; machine-learned potential, ±0.7 kcal/mol)

Start: NC1=NC(P(F)Br)=C(O)C1

| product | barrier (kcal/mol) |
|---|---|
| F.NC1=N/C(=P/Br)C(=O)C1 | 38.6 |
| NC1C=C(O)C(P(F)Br)=N1 | 39.5 |
| NC1=CC(O)C(P(F)Br)=N1 | 41.4 |
| Br.NC1=N/C(=P\F)C(O)=C1 | 49.7 |
| N=C1CC(O)=C(P(F)Br)N1 | 57.9 |
| N=C1CC(O)C(P(F)Br)=N1 | 88.6 |
| C/C(N)=N\C(=C=O)P(F)Br | 90.7 |